Loss of hydrogen, calculated barrier (electronic energies, gas phase; closed-shell steps only; ±0.5 kcal/mol)

barrier in kcal/mol
- COC(C)(CO)N1C[SiH2]1 → CO[C@]1(C)CO[Si@@H]2CN21.[H][H]: 39
- CC[SiH2]Cl → C/C=[SiH]/Cl.[H][H]: 91
- C[C@H](S)[Si@H](C)N → C[C@@H]1S[Si@@]1(C)N.[H][H]: 51
- CC1(CCN)NCCO1 → C/C(CCN)=N/CC=O.[H][H]: 77
- N=C(F)CCO → N=C(F)CC=O.[H][H]: 96
- C/C=C(\Cl)CO → C/C=C(\Cl)C=O.[H][H]: 94
- CC(C)=C(O)CSBr → C=C(C)C(=O)CSBr.[H][H]: 65
- CN=C=CCCl → C=NC#CCCl.[H][H]: 84
- CC1=C(O)COCC1 → C=C1CCOCC1=O.[H][H]: 63
- C/C(=C\O)CCCN → C=C(C=O)CCCN.[H][H]: 65